Calculated relative energies of isomers, kJ/mol (electronic energies, gas phase; best shapes found; machine-learned potential)

C=C(OC)C(C)(N)N < CO[C@@]1(C)N[C@@]1(C)N < CO[C@@]1(C)N[C@]1(C)N
0, 41 ± 2, 44 ± 2

CC(=O)/C=C/COO < CC(=O)CC1COO1 < C/C(O)=C/C1COO1
0, 22 ± 1, 50 ± 1

CCC1=CN(C)CCC1 < C/C=C1\CC(C)N(C)C1 < C=C1CN(C)[C@@H](C)[C@H]1C < C=C(CC)CC/C=N\C < C=CN(C)CC(=C)CC < C=CN(C)CC1(C)CC1
0, 21 ± 3, 27 ± 3, 73 ± 3, 88 ± 3, 112 ± 3

C[C@@H]1N[C@@H](Cl)C(=O)S1 < CC(=S)NC(Cl)C=O < C/C=N/C(Cl)C(=O)S < CC1NC(Cl)=C(O)S1
0, 43 ± 2, 71 ± 2, 89 ± 2

C[C@]1(O)SC(=O)[C@]2(Br)N[C@]12N < CC(=O)/C(N)=[NH+]/C(Br)=C(/O)[S-] < CC(=O)[C@@]1(N)N[C@@]1(Br)C(=O)S < CC(=O)[C@@]1(N)N[C@@]1(Br)C(O)=S < C=C1O[C@](O)(S)[C@]2(Br)N[C@]12N < C[C@]1(O)N2[C@]1(N)[C@]2(Br)C(O)=S
0, 2 ± 3, 36 ± 3, 43 ± 3, 94 ± 3, 154 ± 3

CC(=O)/C(P)=C\C=O < CC(=O)C1=CC1OP < CC(=O)[C@@]1(P)[C@@H]2O[C@@H]21
0, 137 ± 2, 238 ± 2

CO[C@@H]1[C@H](O)COC1(C)C < C=C(C)[C@H](OC)[C@H](O)CO ≈ COCC(C)(C)OCC=O < COC(C=O)C(C)(C)OC
0, 47 ± 2, 47 ± 2, 58 ± 2

C=COC1(C)CNC(C)=N1 < CC12CN=C(CCCO1)N2 < C=COC1(C)CNC(=C)N1 < C=COC(=C)CNC(C)=N < C[C@@H]1CC2=NC[C@@](C)(N2)O1
0, 3 ± 3, 50 ± 3, 73 ± 3, 89 ± 3

CC/N=C(\C)C(C)F < CCN/C(C)=C(\C)F < CCN[C@@]1(C)C[C@@H]1F
0, 25 ± 2, 78 ± 2

N=C1COC1(Cl)C=O < [O-]/C=C1\[NH+]=C(Cl)CO1 < O=CC1=NC1(Cl)CO < [O-]/C=C1/[NH+]=C(Cl)CO1 < COC1(C=O)N=C1Cl < O=C[C@@]12N[C@]1(Cl)CO2
0, 47 ± 2, 54 ± 2, 60 ± 2, 79 ± 2, 85 ± 2